Computed reactions, easiest found (electronic energies, gas phase; reactants and products apart; machine-learned potential)

reactant: C=C1C2=NC12.CCN1C=CC1
product: C=C1C=N[C@@]12[C@H]1CN(CC)[C@H]12
barrier: 0.5 ± 0.8 kcal/mol
reaction energy: -68.5 ± 0.8 kcal/mol

reactant: C=CC([SiH3])OC(C)=N
product: CC(=O)NC/C=C/[SiH3]
barrier: 36.5 ± 0.6 kcal/mol
reaction energy: -20.2 ± 0.6 kcal/mol

reactant: C=CC([SiH3])OC(C)=N
product: C=C[C@@H]1O[C@@H](C)N[SiH2]1
barrier: 44.5 ± 0.6 kcal/mol
reaction energy: -18.6 ± 0.6 kcal/mol

reactant: C=CC([SiH3])OC(C)=N
product: C=CC([SiH3])NC(C)=O
barrier: 47.9 ± 0.6 kcal/mol
reaction energy: -18.9 ± 0.6 kcal/mol

reactant: C=CC([SiH3])OC(C)=N
product: C=C=C[SiH3].CC(N)=O
barrier: 53.6 ± 0.6 kcal/mol
reaction energy: 7.3 ± 0.6 kcal/mol

reactant: C=CC([SiH3])OC(C)=N
product: C=C1N[C@@H](C)[C@@H]([SiH3])O1
barrier: 57.9 ± 0.6 kcal/mol
reaction energy: -1.9 ± 0.6 kcal/mol

reactant: C=CC([SiH3])OC(C)=N
product: C=CC([SiH3])O/C=N/C
barrier: 103.4 ± 2.1 kcal/mol
reaction energy: 11.7 ± 0.6 kcal/mol

reactant: C=CC(CC(C)=O)OC(C)=N
product: CC(=O)C/C=C/CNC(C)=O
barrier: 39.1 ± 0.8 kcal/mol
reaction energy: -15.9 ± 0.8 kcal/mol

reactant: C=CC(CC(C)=O)OC(C)=N
product: CC(=O)C[C@@H]1OC(C)=N[C@H]1C
barrier: 55.8 ± 0.8 kcal/mol
reaction energy: -19.3 ± 0.8 kcal/mol

reactant: C=CC(CC(C)=O)OC(C)=N
product: CC(=N)OC1C=C(C)OCC1
barrier: 68.4 ± 0.8 kcal/mol
reaction energy: -4.6 ± 0.8 kcal/mol

reactant: C=CC(CC(C)=O)OC(C)=N
product: C=CC(=C)OC(C)=N.CC=O
barrier: 86.0 ± 0.8 kcal/mol
reaction energy: 27.3 ± 0.8 kcal/mol

reactant: C=CC(CC(C)=O)OC(C)=N
product: C=CC(CC(C)=O)OC(=C)N
barrier: 87.8 ± 0.8 kcal/mol
reaction energy: 11.8 ± 0.8 kcal/mol

reactant: C=CC(CC(C)=O)OC(C)=N
product: C=C=O.C=CC(C)OC(C)=N
barrier: 92.2 ± 0.8 kcal/mol
reaction energy: 27.0 ± 0.8 kcal/mol

reactant: C=CC(CC(C)=O)OC(C)=N
product: C=CC(CC(C)=O)O/C=N/C
barrier: 104.7 ± 2.2 kcal/mol
reaction energy: 11.8 ± 0.8 kcal/mol

reactant: C=CC(OC(C)=N)B(O)O
product: CC(=O)NC/C=C/B(O)O
barrier: 41.1 ± 0.7 kcal/mol
reaction energy: -17.2 ± 0.7 kcal/mol

reactant: C=CC(OC(C)=N)B(O)O
product: C=C[C@@H]1O[C@@](C)(N)OB1O
barrier: 41.7 ± 0.8 kcal/mol
reaction energy: 0.2 ± 0.7 kcal/mol

reactant: C=CC(OC(C)=N)B(O)O
product: CC1=N[C@@H](C)[C@@H](B(O)O)O1
barrier: 58.9 ± 0.7 kcal/mol
reaction energy: -19.7 ± 0.7 kcal/mol

reactant: C=CC(OC(C)=N)B(O)O
product: C=CC(O)B(O)O.CC#N
barrier: 68.1 ± 0.7 kcal/mol
reaction energy: 8.2 ± 0.7 kcal/mol

reactant: C=CC(OC(C)=N)B(O)O
product: C=CC(OC(=C)N)B(O)O
barrier: 74.9 ± 0.7 kcal/mol
reaction energy: 12.0 ± 0.7 kcal/mol

reactant: C=CC(OC(C)=N)B(O)O
product: CC1=N[C@@H](C)[C@H](B(O)O)O1
barrier: 78.5 ± 0.7 kcal/mol
reaction energy: -17.3 ± 0.7 kcal/mol

reactant: C=CC(OC(C)=N)B(O)O
product: CC(=N)OC1CCOB1O
barrier: 82.3 ± 0.7 kcal/mol
reaction energy: -8.0 ± 0.7 kcal/mol